Calculated barriers (gas phase, no zero-point energy; from a machine-learned potential, ±0.6 kcal/mol)

reaction, barrier (kcal/mol)
CC(C)=C(C=N)C(O)O>>CC(C)=C=CN.O=CO,37
CC(C)=C(C=N)C(O)O>>CC(C)=C(C=N)C=O.O,43
CC(C)=C(C=N)C(O)O>>C=C(C)/C(=C/N)C(O)O,87